Calculated reactions and barriers (gas phase, electronic energies; relative to the pair in contact; products in contact)

[FH:3].[O-]/C(Cl)=C/c1c[cH:1][cH:2]o1>>[O-]/C(Cl)=C/C1=C[CH2:1][CH:2]([F:3])O1
broken H4-F3; formed C1-H4, C2-F3
ΔE = +5.0 ± 0.7 kcal/mol   activation energy 48.2 ± 0.7 kcal/mol

[FH:5].[O-]/C(Cl)=[CH:1]/[c:2]1[cH:3]cc[o:4]1>>O=C(Cl)[CH2:1][C:2]#[C:3]/C=C\[O-:4].[FH:5]
broken C2-O4, C3-H7, H6-F5; formed C1-H6, H7-F5
ΔE = +31.8 ± 0.7 kcal/mol   activation energy 50.2 ± 0.7 kcal/mol

[FH:5].[O-]/[C:2](=[CH:1]/c1occ[cH:4]1)[Cl:3]>>C1=C[CH:4]([F:5])C(=[CH2:1])O1.[Cl-:3].[O+]#[C-:2]
broken C1-C2, C2-Cl3, H6-F5; formed C1-H6, C4-F5
ΔE = +18.9 ± 0.7 kcal/mol   activation energy 57.5 ± 0.8 kcal/mol

[FH:3].[O-]/C(Cl)=C/c1cc[cH:1][o:2]1>>[O-]/C(Cl)=C/C(=C/C=[CH:1]\[F:3])[OH:2]
broken C1-O2, H4-F3; formed C1-F3, O2-H4
ΔE = +9.3 ± 0.7 kcal/mol   activation energy 68.8 ± 2.1 kcal/mol


C=[N+]([O-])[O-:3].N#Cc1ccc(C[C:1](=O)[Cl:2])cc1>>[CH2-][N+](=O)[O:3][C:1](=O)Cc1ccc(C#N)cc1.[Cl-:2]
broken C1-Cl2; formed C1-O3
ΔE = -17.1 ± 1.1 kcal/mol   activation energy 0.3 ± 1.1 kcal/mol

N#Cc1ccc(C[C:1](=O)[Cl:2])cc1.[O-][N+]([O-])=[CH2:3]>>N#Cc1ccc(C[C:1](=O)[CH2:3][N+](=O)[O-])cc1.[Cl-:2]
broken C1-Cl2; formed C1-C3
ΔE = -31.8 ± 1.1 kcal/mol   activation energy 4.9 ± 1.1 kcal/mol

N#Cc1ccc(CC(=O)Cl)[cH:1]c1.[O-][N+]([O-])=[CH2:2]>>N#Cc1ccc(CC(=O)Cl)[c-:1]c1.O=[N+]([O-])[CH3:2]
broken C1-H3; formed H3-C2
ΔE = +28.4 ± 1.1 kcal/mol   activation energy 29.8 ± 1.1 kcal/mol


CC([CH2:1]CF)=[O:2].[Cl-]>>C/C(=[CH:1]/CF)[OH:2].[Cl-]
broken C1-H3; formed O2-H3
ΔE = +4.0 ± 0.5 kcal/mol   activation energy 32.5 ± 0.5 kcal/mol

O=[C:2]([CH2:1]CF)[CH3:3].[Cl-]>>FC[CH3:1].O=[C:2]=[CH2:3].[Cl-]
broken C1-C2, C3-H4; formed C1-H4
ΔE = +24.2 ± 0.5 kcal/mol   activation energy 70.0 ± 0.5 kcal/mol